Computed reactions, easiest found (gas phase, electronic energies; products apart; closed-shell steps only)

reaction, barrier, reaction energy (kJ/mol)
CC(C)(C)/C(N)=N/N>>CC(C)(C)/C(N)=[NH+]/[NH-]  266 ± 2  +107 ± 2
NC1(C(=O)O)CNCO1>>C=NCC(N)(O)C(=O)O  197 ± 3  +32 ± 3
NC1(C(=O)O)CNCO1>>N=C(CNCO)C(=O)O  230 ± 3  +34 ± 3
NC1(C(=O)O)CNCO1>>NC(CNC=O)=C(O)O  271 ± 3  +21 ± 3
NC1(C(=O)O)CNCO1>>NC12CN(CO1)C2(O)O  329 ± 3  +168 ± 3
C[C@H](Cl)[C@@H]1NO1>>CC(Cl)C(N)=O  164 ± 9  -294 ± 2
C[C@H](Cl)[C@@H]1NO1>>C=CC1NO1.Cl  251 ± 2  +85 ± 2
C[C@H](Cl)[C@@H]1NO1>>C/C(Cl)=C\NO  290 ± 2  -14 ± 2